Lowest calculated barriers found (gas phase, no zero-point energy; products apart; ±0.4 kcal/mol)

From CC/C=C\C1=C=CCCO1
- C/C=C/C=C1\C=CCCO1: barrier 9.2 kcal/mol   reaction energy -43.4 kcal/mol  ([1,5] hydrogen shift)
- C=CC#C/C=C\CC.C=O: barrier 40.9 kcal/mol   reaction energy 6.5 kcal/mol  (retro-[4+2] cycloaddition)
- C=C/C=C1/OCCC=C1C: barrier 48.0 kcal/mol   reaction energy -40.3 kcal/mol  ([1,5] shift of a group)
- CC/C=C\C#CCCC=O: barrier 51.5 kcal/mol   reaction energy -22.1 kcal/mol
- CC1CC=C2OCCC=C21: barrier 51.7 kcal/mol   reaction energy -56.9 kcal/mol